Loss of acetylene, calculated (electronic energies, gas phase; products apart; closed-shell steps only)

barrier, reaction energy in eV
- C=CC1C=C(N)CO1 → C#C.NC1C=COC1: 3.51 ± 0.02, 1.80 ± 0.02
- C=CC([Se]C)C1CC1 → C#C.C[Se]CC1CC1: 4.88 ± 0.09, 1.77 ± 0.02
- C=CC(C#CC)[Se]C → C#C.CC=C=C[Se]C: 3.19 ± 0.03, 1.83 ± 0.02
- C=CC([Se]C)C(C)C → C#C.C[Se]CC(C)C: 4.75 ± 0.09, 1.73 ± 0.02
- C=CCC#CC(=C)C → C#C.C=C=CC(=C)C: 3.14 ± 0.02, 1.66 ± 0.02
- C=COC(=C)SC(C)=S → C#C.CC(=O)SC(C)=S: 2.58 ± 0.03, 0.68 ± 0.03
- C=CC(C=C)[Se]C → C#C.C/C=C/[Se]C: 3.11 ± 0.02, 1.68 ± 0.02
- C=CC([Se]C)C(C)=O → C#C.C[Se]/C=C(\C)O: 3.26 ± 0.02, 2.26 ± 0.02
- C=CC(C#N)[Se]C → C#C.C[Se]C=C=N: 3.68 ± 0.02, 2.81 ± 0.02
- C#C[C@@H](O)[C@@H](F)[C@H](C)N → C#C.C[C@H](N)[C@H](F)C=O: 3.42 ± 0.03, 0.86 ± 0.03
- C=CC(C=C)[Se]C → C#C.C/C=C\[Se]C: 3.14 ± 0.02, 1.66 ± 0.02
- C=CC[Se]C → C#C.C[Se]C: 5.28 ± 0.02, 1.71 ± 0.02